Lowest calculated barriers found (gas phase, electronic energies; products apart; closed-shell steps only; from a machine-learned potential)

Reactions of C=C=CO/C(CC)=N\O

| product | barrier (kcal/mol) | reaction energy (kcal/mol) |
|---|---|---|
| C=C1COC(CC)=NO1 | 54.7 ± 0.6 | -30.6 ± 0.6 |

Reactions of B[C@H](NO)[C@@](C)(O)CSC

| product | barrier (kcal/mol) | reaction energy (kcal/mol) |
|---|---|---|
| C[S+]1[BH2-]C(=N)C(C)(O)C1.O | 43.7 ± 0.7 | -51.9 ± 0.7 |

Reactions of C=C1O/C(=C\C)OC1O

| product | barrier (kcal/mol) | reaction energy (kcal/mol) |
|---|---|---|
| C=C(C=O)OC(=O)CC | 39.8 ± 0.4 | -17.9 ± 0.4 |
| C=C(C=O)O/C(O)=C\C | 50.2 ± 0.4 | 7.5 ± 0.4 |
| C=C[C@]12O[C@H](O)[C@@]1(C)O2 | 68.9 ± 0.4 | 27.6 ± 0.4 |

Reactions of COC(=O)C(N)N

| product | barrier (kcal/mol) | reaction energy (kcal/mol) |
|---|---|---|
| COC(=O)C=N.N | 56.0 ± 0.5 | 14.5 ± 0.5 |
| CO[C@]1(O)N[C@@H]1N | 69.5 ± 0.5 | 34.4 ± 0.5 |
| CO.N=CN.[C-]#[O+] | 71.6 ± 0.5 | 27.3 ± 0.5 |
| CNC(N)C(=O)O | 73.0 ± 0.5 | -4.4 ± 0.5 |
| COC(O)=C(N)N | 80.1 ± 0.5 | 24.1 ± 0.5 |
| CO.NC(N)=C=O | 83.9 ± 0.6 | 48.1 ± 0.5 |

Reactions of CCC1(C)C=C(C)CC1

| product | barrier (kcal/mol) | reaction energy (kcal/mol) |
|---|---|---|
| C=C.CC1=CC(C)CC1 | 62.7 ± 0.4 | 27.3 ± 0.4 |
| C[C@H]1CC[C@]2(C)CC[C@H]12 | 102.9 ± 0.4 | 5.7 ± 0.4 |
| CC1=C[C@H](C)[C@@H](C)CC1 | 132.9 ± 0.6 | -3.9 ± 0.4 |

Reactions of C[C@H](C#CS)[C@@](C)(N)CO

| product | barrier (kcal/mol) | reaction energy (kcal/mol) |
|---|---|---|
| C=C(N)CO.CC=C=CS | 62.2 ± 0.7 | 23.2 ± 0.7 |
| C[C@@H]1C(S)=COC[C@]1(C)N | 82.7 ± 2.1 | -26.4 ± 0.7 |
| C[C@@H]1C(S)=CN[C@@]1(C)CO | 86.2 ± 2.1 | -28.0 ± 0.7 |
| C=C(N)C(C)C#CS.CO | 86.8 ± 2.1 | 25.9 ± 0.7 |
| C.CC(C#CS)C(=N)CO | 91.6 ± 2.1 | 18.3 ± 0.7 |
| C[C@](N)(CO)[C@@H]1C/C1=C/S | 91.8 ± 2.1 | 3.7 ± 0.7 |
| CC(=N)CO.CCC#CS | 97.3 ± 0.7 | 17.6 ± 0.7 |

Reactions of CC#CN(C)SC(S)CC

| product | barrier (kcal/mol) | reaction energy (kcal/mol) |
|---|---|---|
| CC[C@H]1S[C@@H](C)[C]N(C)S1 | 31.8 ± 0.7 | -6.4 ± 0.7 |
| CCC=S.CN=C=C(C)S | 37.7 ± 0.7 | -0.9 ± 0.7 |
| CC#CN(C)[SH+]C([S-])CC | 46.8 ± 0.7 | 44.2 ± 0.7 |
| CC#CN(C)S.CCC=S | 47.1 ± 0.7 | 23.8 ± 0.7 |
| C[C@H]1[C@@H](C)[C]N(C)S[C@@H]1S | 63.9 ± 0.7 | -5.0 ± 0.7 |

Reactions of COC1CC(N)=C1F

| product | barrier (kcal/mol) | reaction energy (kcal/mol) |
|---|---|---|
| C=C(N)/C(F)=C/OC | 28.1 ± 0.6 | -5.7 ± 0.6 |
| C=O.NC1CC=C1F | 53.7 ± 0.6 | 16.4 ± 0.6 |
| CO.N=C1CC=C1F | 73.7 ± 0.6 | 15.7 ± 0.6 |
| CO.NC1=C(F)C=C1 | 74.5 ± 0.6 | 57.4 ± 0.6 |

Reactions of C[C@@H]1[C@@H](O)O[C@H]1O

| product | barrier (kcal/mol) | reaction energy (kcal/mol) |
|---|---|---|
| CC(C=O)C(O)O | 42.8 ± 0.3 | -11.3 ± 0.3 |
| C/C=C/O.O=CO | 47.0 ± 0.3 | -0.3 ± 0.3 |
| CC(CO)C(=O)O | 68.7 ± 0.3 | -28.3 ± 0.3 |
| CCC(O)OC=O | 80.2 ± 0.3 | -19.9 ± 0.3 |

Reactions of C=C(C(=N)O)N(C)N

| product | barrier (kcal/mol) | reaction energy (kcal/mol) |
|---|---|---|
| C=C(C(N)=O)N(C)N | 34.8 ± 0.6 | -12.1 ± 0.6 |
| C=C(C#N)N(C)N.O | 66.4 ± 0.6 | 9.8 ± 0.6 |
| C=C=C(N)O.CN=N | 68.6 ± 0.6 | 45.6 ± 0.6 |
| C=NC(=C)C(=N)O.N | 73.8 ± 0.6 | -9.1 ± 0.6 |
| C=CN(C)N.N=C=O | 80.3 ± 0.6 | 4.5 ± 0.6 |

Reactions of CC(=S)/C(=C/C#CO)N(C)O

| product | barrier (kcal/mol) | reaction energy (kcal/mol) |
|---|---|---|
| C/N=C(\C=C=C(O)O)C(C)=S | 44.7 ± 0.8 | -47.9 ± 0.8 |
| C/N=C(/C=C=C(O)O)C(C)=S | 44.9 ± 0.8 | -47.3 ± 0.8 |
| CC(=S)/C(C=C=C(C)O)=N\O | 62.9 ± 0.8 | -29.6 ± 0.8 |
| CC(=S)C1C=C=C(O)ON1C | 67.9 ± 0.8 | 3.2 ± 0.8 |

Reactions of C=C(BCC)/N=C/O

| product | barrier (kcal/mol) | reaction energy (kcal/mol) |
|---|---|---|
| C=C(BCC)NC=O | 35.5 ± 0.6 | -12.3 ± 0.6 |
| CCBC1=NC(O)C1 | 39.6 ± 0.6 | 18.5 ± 0.6 |
| CCB1CC1/N=C/O | 44.7 ± 0.6 | 16.5 ± 0.6 |
| CCB1C/C1=N/CO | 66.1 ± 0.6 | 36.6 ± 0.6 |